Computed reactions, easiest found (gas phase, no zero-point energy; reactants and products apart; closed-shell steps only)

**CSCN(C)C#CCl**

| product | barrier (kcal/mol) | reaction energy (kcal/mol) |
|---|---|---|
| CN1[C]C(Cl)CSC1 | 51.1 ± 0.6 | -12.6 ± 0.6 |
| CS/C=[N+](C)/[C-]=C/Cl | 51.5 ± 0.6 | +11.3 ± 0.6 |
| CN=C=C(Cl)CSC | 60.1 ± 0.6 | -23.7 ± 0.6 |
| CC(Cl)=C=[N+](C)C[S-] | 73.2 ± 0.6 | +10.5 ± 0.6 |

* * *

**CON.Cc1nc(=O)o[nH]1**

| product | barrier (kcal/mol) | reaction energy (kcal/mol) |
|---|---|---|
| CON.Cc1noc(=O)[nH]1 | 24.2 ± 0.7 | -11.3 ± 0.7 |
| CONC1(C)NOC(=O)N1 | 36.7 ± 0.7 | -14.6 ± 0.7 |
| C.CONc1nc(=O)o[nH]1 | 84.3 ± 0.7 | -1.9 ± 0.7 |

* * *

**CCC[C@]1(F)CC[C@H]1COC**

| product | barrier (kcal/mol) | reaction energy (kcal/mol) |
|---|---|---|
| CC/C=C1/CCC1COC.F | 61.1 ± 0.8 | +18.2 ± 0.8 |
| CCCC(F)CC/C=C/OC | 69.5 ± 2.1 | -2.7 ± 0.8 |
| C=C(COC)C(C)(F)CCC | 85.0 ± 2.1 | -1.3 ± 0.8 |